Easiest reactions found, calculated (gas phase, no zero-point energy; products apart; from a machine-learned potential)

From CCC([SiH3])CNSC
* C=S.CCC([SiH3])CN, barrier 2.36 ± 0.02 eV   reaction energy 0.76 ± 0.02 eV
* C=NSC.CCC[SiH3], barrier 3.53 ± 0.09 eV   reaction energy 0.73 ± 0.02 eV
* CCC([SiH3])CNCS, barrier 4.19 ± 0.09 eV   reaction energy -0.22 ± 0.02 eV